Lowest calculated barriers found (electronic energies, gas phase; products apart; ±0.6 kcal/mol)

{"reactant": "C/C=N/C(O)/C=C\\O", "reactions_kcal_mol": [{"product": "CC=N.O=C/C=C\\O", "reaction_energy": 17, "barrier": 26}, {"product": "C/C=N/C=C/C=O.O", "reaction_energy": 7, "barrier": 31, "type": "loss of water"}, {"product": "CC#N.O/C=C\\CO", "reaction_energy": 7, "barrier": 51}, {"product": "C=CN1[C@@H](CO)[C@H]1O", "reaction_energy": 24, "barrier": 75}]}